Addition: 6 computed examples (gas phase, electronic energies; relative to separate molecules; machine-learned potential)

barrier, reaction energy in kcal/mol
OC1=CCN1.S=C1C=CC1>>O=C1NC[C@@H]1S[C@H]1C=CC1  16.6 ± 0.7  -47.8 ± 0.7
C/N=C1/NC1F.Cc1cc(=N)cns1>>CC1=CC(=N)[C@@H](N(C)C2=N[C@@H]2F)NS1  19.8 ± 1.0  -20.7 ± 1.0
C=C(N)SC=N.N=C=CCC=O>>N=CSC(=[NH2+])C/C([NH-])=C/CC=O  28.4 ± 1.1  21.9 ± 2.2
C=C1NC1CBr.CC1=CON1Cl>>C[C@@]1(CC2=N[C@H]2CBr)CON1Cl  30.4 ± 0.9  -34.3 ± 0.8
CC/C=C/PC.N/C(O)=C/CS>>CC[C@@H](CPC)[C@@H](CS)C(=N)O  31.1 ± 0.8  -28.7 ± 0.8
CC#CSCCl.CCC(=O)CC>>C=C=C(SCCl)C(O)(CC)CC  33.5 ± 0.8  -10.7 ± 0.8